Calculated relative energies of isomers, kcal/mol (electronic energies, gas phase; best shapes found; machine-learned potential, ±0.6 kcal/mol)

isomer,energy
C=C=CC(O)N=C,0.0
C#CC(C=O)NC,1.2
C#C[C@H]1[C@@H](O)N1C,14.2
C#C[CH-]/[N+](C)=C\O,26.8

isomer,energy
C=C([C@H](C)O)[C@@]1(C)S[C@H]1C,0.0
C=CS/C(C)=C(\C)C(C)O,7.1
C=CS[C@H](C)[C@]1(C)O[C@H]1C,13.7

isomer,energy
CP1CCC(C)(C)S1,0.0
CC1CCP(C)SC1,2.5
C=C(C)CCP(C)S,19.1
C=CC(C)(C)SPC,25.6
C=PCCC(C)(C)S,38.5

isomer,energy
C=NC1=C[C@H](C)[C@@H](C)P1O,0.0
CN=C=C[C@H](C)[C@@H](C)P=O,22.4
C=N[C@H]1[C@@H]2[C@H](C)[C@]2(C)P1O,23.7